Lowest calculated barriers found (gas phase, no zero-point energy; products apart; closed-shell steps only; machine-learned potential, ±1.7 kJ/mol)

**C=CC(C)(CC)C(=O)CC**

| product | barrier (kJ/mol) | reaction energy (kJ/mol) |
|---|---|---|
| C=C.C=C/C(C)=C(\O)CC | 241 | 138 |
| C/C=C(/C)C(=O)CC.C=C | 245 | 99 |
| C=C.C=C/C(C)=C(/O)CC | 254 | 136 |
| C/C=C(\C)CC.CC=C=O | 292 | 111 |
| C=CC(C)(CC)/C(O)=C/C | 307 | 48 |
| C=CC(C)CC.CC=C=O | 367 | 121 |
| CCC(=O)C1(C)CCCC1 | 433 | -68 |